Computed reactions, easiest found (gas phase, electronic energies; products apart; ±0.6 kcal/mol)

reactant: CSCC1=C(C)C1C
product: C=C1[C@H](C)[C@@H]1C.C=S
barrier: 40 kcal/mol
reaction energy: 18 kcal/mol

reactant: CSCC1=C(C)C1C
product: C.CS/C=C1C=C/1C
barrier: 88 kcal/mol
reaction energy: 23 kcal/mol

reactant: CSCC1=C(C)C1C
product: C.C=C1C=C1CSC
barrier: 92 kcal/mol
reaction energy: 27 kcal/mol